Easiest reactions found, calculated (gas phase, no zero-point energy; relative to separate molecules; ±4 kJ/mol)

**CS/C(C)=C\S.N=C=CCCN**

| product | barrier (kJ/mol) | reaction energy (kJ/mol) | kind |
|---|---|---|---|
| CSC(C)(C=S)C(=N)CCCN | 93 | -123 | addition |